Lowest calculated barriers found (gas phase, electronic energies; products apart; from a machine-learned potential, ±0.6 kcal/mol)

reaction, barrier, reaction energy (kcal/mol)
CCOC(=S)CCCO>>CCOC1(S)CCCO1  38.9  1.1
CCOC(=S)CCCO>>CCO.S=C1CCCO1  57.4  8.3
CCOC(=S)CCCO>>C=C.OCCCC(O)=S  65.4  17.7
CCOC(=S)CCCO>>C=C(S)OCC.C=CO  66.9  35.9
CCOC(=S)CCCO>>CC=O.OCCCC=S  72.6  23.1
CCOC(=S)CCCO>>CCO.OCCC=C=S  78.5  35.0
CCOC(=S)CCCO>>C=CCC(=S)OCC.O  78.5  12.0
CCOC(=S)CCCO>>C=O.CCOC(=S)CC  100.0  17.8